Computed reactions and their energies (electronic energies, gas phase; reactants and products apart; closed-shell steps only; ±0.6 kcal/mol)

C[C@@H](Br)[C@@H](C)C=O
1. C/C=C/C.O=CBr; energy change 21.4 kcal/mol
2. Br.C/C=C(\C)C=O; energy change 14.8 kcal/mol
3. Br.C=CC(C)C=O; energy change 22.8 kcal/mol
4. C/C=C/O.C=CBr; energy change 36.8 kcal/mol
5. C/C(=C/O)C(C)Br; energy change 6.5 kcal/mol
6. C=CC(C)Br.C=O; energy change 31.9 kcal/mol
7. C[C@H]1[C@H](O)C[C@H]1Br; energy change 13.1 kcal/mol

---

O=C1N=CCC(F)=N1
1. C#N.C=C(F)N=C=O; energy change 20.1 kcal/mol
2. C=CN=C=O.N#CF; energy change 38.5 kcal/mol
3. Oc1nccc(F)n1; energy change -22.8 kcal/mol
4. N#CCC(F)N=C=O; energy change -7.2 kcal/mol
5. F.N#C/C=C\N=C=O; energy change 5.0 kcal/mol

---

C/C=N/CC=N.CCN1CC1F
1. C/C=N/C/C=[NH+]\[CH-]/C=N/CC.F; energy change -6.3 kcal/mol

---

C=C(C)OC(F)(CCC)OC
1. CCC(C)=O.CCCC(=O)F; energy change -21.5 kcal/mol
2. CO[C@@]1(F)C[C@@H](C)C(C)(C)O1; energy change -21.4 kcal/mol

---

CO/C(Cl)=C(\C=O)ON
1. CO/C=C(/ON)C(=O)Cl; energy change -5.1 kcal/mol

---

NCC(N)CBr.OCSC1CO1
1. N[C@@H](CBr)CN[C@@H](CO)SCO; energy change -31.8 kcal/mol